Computed reactions, easiest found (electronic energies, gas phase; relative to the pair in contact; products in contact; ±3 kJ/mol)

From C=[O+]C.OB(O)c1ccccc1
→ C=O.C[OH+]B(O)c1ccccc1: reaction energy 62 kJ/mol; activation energy 116 kJ/mol
→ C/[O+]=C\C1C=CCC(B(O)O)=C1: reaction energy 37 kJ/mol; activation energy 151 kJ/mol
From C=[O+]C.ClCc1ccccc1
→ C=[O+]CC1CC=CC=C1CCl: reaction energy 50 kJ/mol; activation energy 118 kJ/mol
→ C=[O+]CC1(CCl)C=CC=CC1: reaction energy 74 kJ/mol; activation energy 131 kJ/mol